Isomers, calculated energies in kJ/mol (gas phase, electronic energies; best shapes found; from a machine-learned potential, ±3 kJ/mol)

| isomer | energy |
|---|---|
| COC(=CC(C)=N)OC | 0 |
| COC(=C=C(C)N)OC | 91 |
| C=C([NH3+])[C-]=C(OC)OC | 291 |

| isomer | energy |
|---|---|
| C=Cc1ccc(P(C)(C)=O)o1 | 0 |
| C=Cc1ccc(P(=C)(C)O)o1 | 154 |
| C=CC1=CCC2(CP2(C)=O)O1 | 163 |
| C=CC(=O)C1C=C=P(C)(C)O1 | 256 |